Loss of carbon monoxide, calculated reaction energy and barrier (electronic energies, gas phase; products apart; closed-shell steps only)

reaction energy, barrier in kJ/mol
COCOC(=O)CC(=O)F | COCOC(=O)CF.[C-]#[O+] | +100 ± 3 | 423 ± 3
CC(N)(C=O)C(=S)C=O | C[C@@]1(N)S[C@@H]1C=O.[C-]#[O+] | -17 ± 3 | 213 ± 3
O=C1OC2=CCOC1O2 | O=C=CCOC=O.[C-]#[O+] | -158 ± 2 | 83 ± 2
CC(N)(C=O)C(=S)C=O | CC(N)([C]S)C=O.[C-]#[O+] | +185 ± 3 | 265 ± 3
O=CC(O)C(=O)CO | O/C=C(\O)CO.[C-]#[O+] | +39 ± 1 | 246 ± 1
CCC(C)(C)C#CC=C=O | C#C[C@@H]1[C@H](C)C1(C)C.[C-]#[O+] | +34 ± 2 | 332 ± 2
CC(C)=C(C#N)C#CC=O | C#CC(C#N)=C(C)C.[C-]#[O+] | 0 ± 3 | 301 ± 3
CC#CSC(=O)C1(C)CC1 | C=C(C)CSC#CC.[C-]#[O+] | +22 ± 3 | 307 ± 3
CCC(C)(C)C#CC=C=O | C#C[C@@H]1[C@@H](C)C1(C)C.[C-]#[O+] | +35 ± 2 | 335 ± 2
O=C1[C@@H]2CC[C@@H]2[C@]1(O)F | O=C(F)C1CCC1.[C-]#[O+] | -91 ± 3 | 320 ± 3